Computed reactions and their energies (gas phase, no zero-point energy; reactants and products apart; from a machine-learned potential, ±0.6 kcal/mol)

CB(S)[CH:3]=[O:4].FC1N[NH:1][S:2]S1 → CB(S)[CH:3]([S:2]1=[N:1]NC(F)S1)[OH:4] (addition): broken N1–H5; formed S2–C3, H5–O4; ΔE = 7.8 kcal/mol

C/C([CH2:1][CH:2](C)[OH:3])=[N:4]\S → CC(=[CH2:1])[NH:4]S.C[CH:2]=[O:3] (loss of acetaldehyde): broken C1–C2, O3–H5; formed N4–H5; ΔE = 25.7 kcal/mol

CC(O)C/C(=N/[SH:2])[CH3:1] → CC(O)CC(N=[SH2:2])=[CH2:1] ([1,4] hydrogen shift): broken C1–H3; formed S2–H3; ΔE = 51.3 kcal/mol

C/C([CH2:1]C(C)[OH:2])=[N:3]\S → C/C(=[CH:1]/C(C)[OH:2])[NH:3]S (rearrangement): broken C1–H4, O2–H5; formed O2–H4, N3–H5; ΔE = 9.8 kcal/mol

C/C(C[CH:1]([CH3:2])[OH:3])=N\S → C/C(C[CH:1]=[CH2:2])=N\S.[OH2:3] (loss of water): broken C1–O3, C2–H4; formed O3–H4; ΔE = 18.1 kcal/mol

C/C(=N\S)[CH2:1][CH:2](C)[OH:3] → CC(=NS)[CH3:1].C[CH:2]=[O:3] (loss of acetaldehyde): broken C1–C2, O3–H4; formed C1–H4; ΔE = 16.1 kcal/mol